Isomers by computed energy, eV (gas phase, electronic energies; best shapes found)

C=C1CC(=O)OC1C < C=C1C(=O)COC1C < C=C1[C@H](C)O[C@H]2O[C@@H]12
0.00, 0.83 ± 0.01, 1.69 ± 0.01

S=C1S[C@@H]2CC[C@H]1C2 < S=C(S)C1CC=CC1 < S=CSC1CC=CC1 < SC1=C2CCC(C2)S1
0.00, 0.79 ± 0.02, 0.99 ± 0.02, 2.27 ± 0.03

O/N=C1\C=NC1 < C=NCC#[N+][O-] < C=NC1=NOC1 < C=NC(=C)N=O < C=C1CN=[N+]1[O-] < O=NC12CN1C2
0.00, 0.16 ± 0.02, 0.24 ± 0.02, 0.34 ± 0.09, 0.55 ± 0.02, 1.49 ± 0.02

C=NCC/N=C1\NCOC1Cl < C=NC1CN1/C=C(\Cl)OCN < C=NCCN=C=C(Cl)OCN
0.00, 1.65 ± 0.03, 1.68 ± 0.03